Computed reactions, easiest found (gas phase, electronic energies; products apart; closed-shell steps only; machine-learned potential, ±0.5 kcal/mol)

Start: CN/C(=C/O)C(C)(O)C(C)=O

| product | barrier (kcal/mol) | reaction energy (kcal/mol) | kind |
|---|---|---|---|
| CC=O.CN/C(C=O)=C(\C)O | 56.6 | 9.8 | loss of acetaldehyde |
| CN[C@@]1(C=O)O[C@@H](C)[C@]1(C)O | 58.1 | 9.8 |  |
| CN/C(=C/O)C(C)(O)CC=O | 84.7 | 6.9 |  |

Start: CB1CONC1=N

| product | barrier (kcal/mol) | reaction energy (kcal/mol) | kind |
|---|---|---|---|
| C[BH-](C=O)NC#[NH+] | 34.8 | -31.0 |  |
| CB1CO1.N=C=N | 39.2 | -30.1 |  |
| CB1CON=C1N | 43.0 | -17.1 | [1,3] hydrogen shift |
| C=O.CB1NC1=N | 57.5 | -12.6 | loss of formaldehyde |
| C[b-]1co[nH]c1=[NH2+] | 61.6 | -8.0 |  |
| CB(C#N)CON | 63.8 | -8.8 |  |